Calculated relative energies of isomers, kcal/mol (electronic energies, gas phase; best shapes found; machine-learned potential, ±0.6 kcal/mol)

| isomer | energy |
|---|---|
| C=C(C(=S)C#N)N(C)N | 0 |
| CN(N)C1=CC(=N)C1=S | 6 |
| C[N+](=N)C1=C([S-])C(=N)C1 | 11 |
| CN(N)C(=C=S)C=C=N | 29 |